[R]CCCC=O (loss of ketene): calculated barriers against R (gas phase, electronic energies; products apart; closed-shell steps only; lowest routes found; machine-learned potential)

R = trifluoromethyl: O=CCCCC(F)(F)F → C=C=O.CCC(F)(F)F

| R | barrier (kJ/mol) | reaction energy (kJ/mol) |
|---|---|---|
| bromo | 382 ± 2 | +91 ± 2 |
| tert-butyl | 358 ± 2 | +88 ± 2 |
| trifluoromethyl | 367 ± 3 | +83 ± 3 |
| isopropyl | 356 ± 1 | +86 ± 1 |
| methyl | 368 ± 1 | +88 ± 1 |
| carboxymethyl | 384 ± 2 | +89 ± 2 |
| dimethylphosphino | 372 ± 2 | +90 ± 2 |